Calculated relative energies of isomers, kcal/mol (electronic energies, gas phase; best shapes found; from a machine-learned potential)

isomer,energy
N=CC1CON=C1F,0
F[C@]12N=C[C@H]1CON2,14 ± 1
C/C(C=N)=C(/F)N=O,16 ± 2
C=C(C=N)C(F)N=O,20 ± 1
[NH-]/C=C1/C[OH+]N=C1F,52 ± 1

isomer,energy
C/N=C/CC(C)NC,0
CN/C=C/C(C)NC,3 ± 1
CN[C@H]1C[C@@H](C)N1C,6 ± 1